[1,2] hydrogen shift, calculated (gas phase, no zero-point energy; closed-shell steps only)

barrier, reaction energy in kcal/mol
C=CB(C)CC(=C)OC1CN1 → C=CB(C)CC(=C)OC1[CH-][NH2+]1: 69 ± 1, 49 ± 1
NC#CPC#CC(=O)Cl → [NH2+]=C=C=PC=C=C([O-])Cl: 46 ± 1, 27 ± 2
O=C1OCN=C1Cl → [O-]c1oc[nH+]c1Cl: 62 ± 1, 22 ± 1
CSC1(F)NC=NN1C(F)=S → CSC1(F)N[C]NN1C(F)=S: 69 ± 1, 28 ± 1
COC(=O)/C=N/S → COC(=O)/C=[NH+]/[S-]: 49 ± 1, 0 ± 1
CC1=C(C#CF)NN1C → CC1=[N+](C)[N-]C1C#CF: 46 ± 1, 20 ± 1